Isomers, calculated energies in kcal/mol (gas phase, no zero-point energy; best shapes found; ±0.8 kcal/mol)

C=CNC(=O)CNC(C)=O  0
C/C=N/C(=O)CNC(C)=O  7
C/C=N/C(O)=C\NC(C)=O  18
C/C=[NH+]/C([O-])=C/NC(C)=O  30
CC/N=C([O-])\C=[NH+]\C(C)=O  52

Oc1cccc(C(F)(F)F)c1  0
O=C1C=CC=C(C(F)(F)F)C1  18
O=C1C=C(C(F)(F)F)C=CC1  20
OC1=C=C(C(F)(F)F)C=CC1  71
[OH2+]c1[c-]c(C(F)(F)F)ccc1  88

N#CCc1cccc(C(N)=O)c1  0
N#CCc1cccc(C(=N)O)c1  12
NC(=O)c1cccc(C2C=N2)c1  41

CC[C@@]1(C)O[C@@](C)(F)C=C1C  0
CC[C@@]1(C)OC([C@@H](C)F)=C1C  33
CCC(C)(O)C(C)=C=C(C)F  37